C=C=CF with 4 partners: lowest calculated barriers found (gas phase, no zero-point energy; relative to separate molecules; machine-learned potential)

barrier and reaction energy in kcal/mol
methylborane → BC(=C)C(C)F   12.7 ± 0.4   -46.4 ± 0.4
imidazole → C=C1[C@H](F)[C@H]2C=N[C@@H]1N2   24.9 ± 0.7   -19.2 ± 0.6
phenol → O[C@@]12C=C[C@@H](C=C1)/C(=C\F)C2   28.1 ± 0.8   -12.8 ± 0.8
hydrogen chloride → C=CC(F)Cl   30.7 ± 0.3   -34.1 ± 0.3